Calculated barriers (gas phase, electronic energies; relative to separate molecules; closed-shell steps only)

{"reactant": "CO[SiH2]C#CBr", "reactions_kcal_mol": [{"product": "CO[SiH]=C=CBr", "barrier": 54.8, "error": 0.5, "type": "[1,3] hydrogen shift"}, {"product": "BrC1=C[SiH2]OC1", "barrier": 68.4, "error": 2.0}, {"product": "CO[SiH]1C=C1Br", "barrier": 69.4, "error": 0.4}, {"product": "COC(Br)=C=[SiH2]", "barrier": 76.2, "error": 0.5, "type": "[1,3] shift of a group"}]}

---

{"reactant": "BC(C)/C=N/C(C)C", "reactions_kcal_mol": [{"product": "B/C(C)=C\\NC(C)C", "barrier": 39.7, "error": 0.6, "type": "[1,3] hydrogen shift"}, {"product": "CBC/C=N/C(C)C", "barrier": 43.5, "error": 0.6}]}

---

{"reactant": "FC1(F)PN2CN1C=N2", "reactions_kcal_mol": [{"product": "C1=NCN=N1.FC(F)=P", "barrier": 45.0, "error": 2.1, "type": "retro-[4+2] cycloaddition"}, {"product": "[C-]#[N+]N1CNC(F)(F)P1", "barrier": 64.9, "error": 0.6}, {"product": "F/C=N\\N1CN=C(F)P1", "barrier": 73.3, "error": 0.6}]}

---

{"reactant": "C[C@@]12CC[C@](C)(Br)[C@@H](C1)S2", "reactions_kcal_mol": [{"product": "Br.CC1=CC[C@]2(C)C[C@H]1S2", "barrier": 47.7, "error": 0.7, "type": "loss of hydrogen bromide"}, {"product": "C=C1CC[C@](C)(Br)[C@H](S)C1", "barrier": 51.1, "error": 2.1}]}

---

{"reactant": "CC1CC(=O)C(=O)C1", "reactions_kcal_mol": [{"product": "C=CCC(=O)C(=C)O", "barrier": 68.7, "error": 0.3}, {"product": "CC(C=C=O)CC=O", "barrier": 73.7, "error": 0.3}, {"product": "CC1C=C(O)C(=O)C1", "barrier": 74.6, "error": 0.3, "type": "[1,3] hydrogen shift"}, {"product": "O=C1C[C@H]2C[C@]1(O)C2", "barrier": 92.5, "error": 0.3}, {"product": "C[C@@]12CC(=O)[C@]1(O)C2", "barrier": 93.0, "error": 2.0}]}

---

{"reactant": "C=C=C(C)SC.CC1C=C(F)N1", "reactions_kcal_mol": [{"product": "CS/C(C)=C(\\C)[C@@H]1C(F)=N[C@H]1C", "barrier": 26.3, "error": 0.8, "type": "addition"}, {"product": "C=C[C@@](C)(SC)[C@H]1C(F)=N[C@H]1C", "barrier": 34.2, "error": 0.8, "type": "addition"}]}

---

{"reactant": "CC/N=C\\C(Cl)BO", "reactions_kcal_mol": [{"product": "B=O.CCN/C=C/Cl", "barrier": 34.3, "error": 0.6}, {"product": "C/C=[N+]([BH2-]O)/C=C/Cl", "barrier": 51.0, "error": 0.6}, {"product": "C/C=N/C=C/BO.Cl", "barrier": 51.3, "error": 0.6, "type": "loss of hydrogen chloride"}, {"product": "CC[N+]#CC[BH-](O)Cl", "barrier": 56.4, "error": 0.6}, {"product": "C/C=N\\C=C\\BO.Cl", "barrier": 56.5, "error": 0.6, "type": "loss of hydrogen chloride"}, {"product": "C.C=N/C=C(\\Cl)BO", "barrier": 78.4, "error": 0.6, "type": "loss of methane"}]}

---

{"reactant": "C/N=C(/S)Cl.OC1CC=C1F", "reactions_kcal_mol": [{"product": "C/N=C(/S)OC1CC=C1F.Cl", "barrier": 30.9, "error": 0.8}, {"product": "C=N[C@@](S)(Cl)[C@@H]1C[C@H](O)[C@H]1F", "barrier": 34.0, "error": 0.8, "type": "addition"}, {"product": "C/N=C(\\Cl)S[C@@]1(F)CC[C@H]1O", "barrier": 38.9, "error": 0.8, "type": "addition"}, {"product": "C=N[C@@](S)(Cl)[C@H]1C[C@H](O)[C@@H]1F", "barrier": 41.7, "error": 0.8, "type": "addition"}, {"product": "CN[C@@](S)(Cl)[C@]1(F)C=C[C@@H]1O", "barrier": 45.9, "error": 0.8, "type": "addition"}]}

---

{"reactant": "C1NC2=C1N=NN2.NP1CC1CF", "reactions_kcal_mol": [{"product": "CC(CF)P(N)N1N=NC2=C1NC2", "barrier": 32.7, "error": 0.9}, {"product": "NP1[C@@H](CF)[C@@H]1[C@@]12NCC1=NNN2", "barrier": 59.8, "error": 1.0, "type": "addition"}]}

---

{"reactant": "CO/C([O-])=C\\C(C)(C)C", "reactions_kcal_mol": [{"product": "[CH2-]C(C)(C)CC(=O)OC", "barrier": 55.8, "error": 0.4, "type": "[1,3] hydrogen shift"}, {"product": "C=C(C)C.[CH-]=C(O)OC", "barrier": 92.2, "error": 0.4}]}

---

{"reactant": "C#CC(C)(O)O.PC1=NCC=C1", "reactions_kcal_mol": [{"product": "CC(O)(O)/C=C/C1C=CN=C1P", "barrier": 27.9, "error": 0.8, "type": "addition"}, {"product": "C=C(C1C=CN=C1P)C(C)(O)O", "barrier": 29.6, "error": 0.9, "type": "addition"}]}

---

{"reactant": "C=C(O)/N=C/C.OC1(F)NC1=S", "reactions_kcal_mol": [{"product": "C=C(O)N[C@@H](C)SC1=N[C@@]1(O)F", "barrier": 2.0, "error": 0.8, "type": "addition"}, {"product": "C[C@@H]1N=C(O)CS[C@]12N[C@@]2(O)F", "barrier": 17.2, "error": 0.9, "type": "[4+2] cycloaddition"}]}